Isomers, calculated energies in kJ/mol (electronic energies, gas phase; best shapes found; machine-learned potential, ±2 kJ/mol)

CC(=O)C#CSCF  0
O=CC=C=CSCF  5
O=CCC#CSCF  24
FCC(=C=S)C1CO1  52
FCOCC=C=C=S  56
FCSC#CC1CO1  122